[3,3] sigmatropic shift: 10 computed examples (gas phase, no zero-point energy; closed-shell steps only)

barrier in kcal/mol
CC1=COCC=CC1(C)N → C=C[C@@H]1[C@](C)(C=O)[C@]1(C)N: 27.7 ± 0.7
CC#CCSC(=O)CC#N → C=C=C(C)OC(=S)CC#N: 42.7 ± 0.7
C=CCSC(=O)Cc1ccccc1 → C=CCOC(=S)Cc1ccccc1: 45.0 ± 0.9
CC#CCSC(=O)Cc1cccs1 → C=C=C(C)OC(=S)Cc1cccs1: 47.0 ± 0.9
CC(=O)SCc1ccco1 → C=C1OC=CC1OC(C)=S: 53.6 ± 0.7
C#CCCC(=O)SC → C=C=COC(=C)SC: 58.2 ± 0.6
O=C(CB(O)O)SCc1ccc(Cl)cc1 → C=C1C=CC(Cl)=CC1OC(=S)CB(O)O: 61.4 ± 1.1
CC(=O)SCc1ccccc1 → C=C1C=CC=CC1OC(C)=S: 61.6 ± 0.8
O=C(CCCO)SCc1ccncc1 → C=C1C=CN=CC1OC(=S)CCCO: 66.1 ± 1.0
C=CCCC(=O)SCC#N → C=C=NOC(=S)CCC=C: 90.4 ± 2.2